Computed activation energies (gas phase, no zero-point energy; relative to separate molecules; closed-shell steps only; machine-learned potential)

reaction, barrier (kJ/mol)
C=CC(=S)NS/C=C\C>>C=CC(=N)SC(C)C=S,108 ± 3
C=CC(=S)NS/C=C\C>>C=C/C(S)=N\S/C=C\C,141 ± 3
C=CC(=S)NS/C=C\C>>C[C@@H]1CC=C2NS[C@H]1S2,205 ± 3
C=CC(=S)NS/C=C\C>>C=CC(=N)S.CC=C=S,206 ± 3
C=CC(=S)NS/C=C\C>>C\C=C/[S+]=N\C([S-])=C/C,238 ± 3
CC/C=C1\NO\C1=C/NCCl>>CC/C=C(\[NH-])C(=O)/C=[NH+]/CCl,115 ± 9
O=C1OCCN/C1=C/O>>O=CC1=C(O)OCCN1,34 ± 3
O=C1OCCN/C1=C/O>>C=N/C(=C/O)C(=O)OC,371 ± 9
CO[C@@H]1CSN[C@H]1C>>CC1C=CSN1.CO,291 ± 2
CO[C@@H]1CSN[C@H]1C>>C=CC(CSN)OC,304 ± 2
CC(C)[SiH2]N=N>>CC(C)[SiH]=[N+]=[N-].[H][H],166 ± 2
CC(C)[SiH2]N=N>>CCC.[N-]=[N+]=[SiH2],273 ± 2
CC(C)[SiH2]N=N>>CC1(C)[SiH2]N1N,311 ± 2
CC(Br)(CO)CSPO>>CC(Br)(CO)C[SH+]P[O-],189 ± 3
CC(Br)(CO)CSPO>>Br.C=C(CO)CSPO,206 ± 3
CC(Br)(CO)CSPO>>Br.C/C(=C\O)CSPO,226 ± 3
CC(Br)(CO)CSPO>>CC(O)(CBr)CSPO,242 ± 3
CC(Br)(CO)CSPO>>CC(Br)(CO)C1S[PH2]1O,254 ± 3
CC(Br)(CO)CSPO>>C[C@@](Br)(CS)[C@@H](O)PO,326 ± 3
CC(Br)(CO)CSPO>>C=O.CC(Br)CSPO,408 ± 3
C1O/C(=C2\CP2)S1>>C=O.S=C=C1CP1,166 ± 9
C1O/C(=C2\CP2)S1>>C1O[C@@]2(S1)[C@H]1CP12,168 ± 2
C1O/C(=C2\CP2)S1>>C1OC(C2=PC2)S1,320 ± 9
C1CO1.NSC(O)=C=O>>N.O=C1SOC12COC2,163 ± 3
CCCSC(C)(CO)N=C=O>>CCCSC(=O)/N=C(\C)CO,164 ± 3
CCCSC(C)(CO)N=C=O>>CCCS/C(C)=C\O.N=C=O,191 ± 3
CCCSC(C)(CO)N=C=O>>C/C(CO)=N\C=O.CCC=S,233 ± 3
CCCSC(C)(CO)N=C=O>>C=C(CO)N=C=O.CCCS,255 ± 3
CCCSC(C)(CO)N=C=O>>CCCS/C(C)=C\O.N#CO,264 ± 3
CCCSC(C)(CO)N=C=O>>CCCSC1(C)COC(=O)N1,270 ± 3
CCCSC(C)(CO)N=C=O>>C=O.CCCS/C(C)=N\C=O,298 ± 3
CCCSC(C)(CO)N=C=O>>C=O.CCCSC(C)N=C=O,403 ± 3
C=CC(=O)N(C)CN>>C=C/C(O)=N\C.C=N,167 ± 2
C=CC(=O)N(C)CN>>CC1NCN(C)C1=O,245 ± 2
C=CC(=O)N(C)CN>>C=C=C(O)N(C)CN,284 ± 2
CC(=N)OC=O.CC(S)C#CF>>CC(=N)OC(O)C(F)=C=C(C)S,131 ± 4
CC(=N)OC=O.CC(S)C#CF>>CC(=N)O.CC(C#CF)SC=O,188 ± 4
ClC1=NNC1.N/C=C(/S)CO>>N[C@@H](C(=S)CO)N1NC[C@H]1Cl,74 ± 3